Isomers by computed energy, kcal/mol (gas phase, electronic energies; best shapes found)

C/C=C(\OC)C1=CCC1 < C=CC(OC)=C1CCC1 < C=C[C-]([O+]=C)C1CCC1
0.0, 0.3 ± 0.4, 40.3 ± 2.0